Lowest calculated barriers found (electronic energies, gas phase; reactants and products apart; closed-shell steps only)

Reactions of Cl/C=C\C1CC1

| product | barrier (kJ/mol) | reaction energy (kJ/mol) |
|---|---|---|
| C=C/C=C\CCl | 255 ± 9 | -31 ± 2 |
| C=CC/C=C\Cl | 255 ± 9 | -17 ± 2 |
| CCC=C=CCl | 269 ± 9 | +30 ± 2 |
| C=C(Cl)C1CC1 | 392 ± 2 | -2 ± 2 |
| C1=C[C@@H]2C[C@H]12.Cl | 435 ± 2 | +160 ± 2 |

Reactions of C#C/C(=C\Oc1ccccc1)C1CC1

| product | barrier (kJ/mol) | reaction energy (kJ/mol) |
|---|---|---|
| C1=Cc2ccccc2OCC=1C1CC1 | 279 ± 3 | -16 ± 3 |

Reactions of Cc1ccc(/C=C/C2CC2)cc1

| product | barrier (kJ/mol) | reaction energy (kJ/mol) |
|---|---|---|
| C=C/C=C\Cc1ccc(C)cc1 | 233 ± 2 | -25 ± 2 |
| C=CC/C=C/c1ccc(C)cc1 | 249 ± 9 | -22 ± 2 |
| C=C(C)/C=C/c1ccc(C)cc1 | 294 ± 9 | -55 ± 2 |

Reactions of O=C/C=C\C1CC1

| product | barrier (kJ/mol) | reaction energy (kJ/mol) |
|---|---|---|
| O/C=C\C=C1CC1 | 160 ± 1 | +69 ± 1 |
| C1=CCCOC=C1 | 209 ± 8 | -41 ± 1 |
| O=CC1C=CCC1 | 219 ± 8 | -85 ± 1 |
| CC/C=C\C=C=O | 225 ± 8 | -31 ± 1 |
| O/C=C\[C@@H]1[C@@H]2C[C@H]12 | 235 ± 1 | +109 ± 1 |
| C=C/C=C\CC=O | 251 ± 8 | -22 ± 1 |
| O/C=C\[C@H]1[C@@H]2C[C@H]12 | 273 ± 1 | +120 ± 1 |
| CC/C=C/C=C=O | 282 ± 1 | -32 ± 1 |
| O[C@H]1C=C[C@H]2C[C@@H]12 | 326 ± 1 | -17 ± 1 |

Reactions of BrC1C=CS1.C=C=C/C=C/O

| product | barrier (kJ/mol) | reaction energy (kJ/mol) |
|---|---|---|
| C=C1C=C[C@H](O)[C@@H]2[C@@H](Br)S[C@H]12 | 62 ± 3 | -257 ± 3 |
| C=C1C=C[C@H](O)[C@H]2S[C@H](Br)[C@@H]12 | 73 ± 3 | -257 ± 3 |
| C=C=C[C@H](C=O)[C@H]1C[C@@H](Br)S1 | 103 ± 3 | -146 ± 3 |
| C=C=C[C@H](C=O)[C@@H]1CS[C@H]1Br | 107 ± 3 | -141 ± 3 |
| C#C[C@H](/C=C/O)[C@H]1C[C@H](Br)S1 | 140 ± 3 | -106 ± 3 |

Reactions of CC(=O)C#CNCN

| product | barrier (kJ/mol) | reaction energy (kJ/mol) |
|---|---|---|
| C=N.CC(=O)C=C=N | 149 ± 2 | +20 ± 2 |
| C=NC#CC(C)=O.N | 187 ± 2 | +75 ± 2 |
| CC([O-])=C=C=NC[NH3+] | 188 ± 2 | +157 ± 2 |
| CC(O)=C=C=NCN | 201 ± 2 | +30 ± 2 |
| CC#CC(=O)NCN | 269 ± 2 | -74 ± 2 |

Reactions of C/N=C1/OP1.PCC1=CCC1

| product | barrier (kJ/mol) | reaction energy (kJ/mol) |
|---|---|---|
| CN(C1=PO1)[C@H]1CC[C@@H]1CP | 152 ± 3 | -77 ± 3 |
| CN[C@]1([C@@]2(CP)C=CC2)OP1 | 170 ± 3 | -87 ± 3 |
| CN([C@H]1CC=C1CP)[C@@H]1OP1 | 196 ± 3 | -68 ± 3 |

Reactions of CC(C)/C=C1\CC(C)C1=N

| product | barrier (kJ/mol) | reaction energy (kJ/mol) |
|---|---|---|
| C=CC/C(C=N)=C\C(C)C | 303 ± 9 | +15 ± 3 |
| CC(C)/C=C\CC(C)C#N | 362 ± 3 | -78 ± 3 |